Isomers by computed energy, kcal/mol (gas phase, electronic energies; best shapes found; ±0.6 kcal/mol)

C/C(N)=C1\CCOC1=S < C/C(N)=C(/C=S)CC=O < CC(=N)C1=C(S)OCC1 < CC(N)C(=C=S)CC=O
0.0, 12.4, 15.3, 31.9

CC(C)(CO)C(=O)Cl < CC1(C)COC1(O)Cl < COC/C(C)=C(\O)Cl
0.0, 17.8, 28.9